Ring closure (ring of 4), calculated (gas phase, electronic energies; closed-shell steps only; machine-learned potential, ±3 kJ/mol)

reaction energy, barrier in kJ/mol
- C=C(CF)C(=C=O)OCO → O=C1CC(CF)=C1OCO: -36, 90
- C=CN(C)BSC → CS[BH-]1CC=[N+]1C: 97, 145
- C=C([SiH3])C=C=NCCCP → [SiH3]C1=C/C(=N\CCCP)C1: -1, 158
- C=C(OCC)/C(S)=C\S → CCOC1=C(S)C(S)C1: 15, 185
- C=C([SiH3])[N+]1=C(F)S[BH2-]C1OC → CO[C@@H]1[BH2-]S[C@]2(F)CC([SiH3])=[N+]12: 89, 240
- C=C1NC(C)([SiH3])C1=C → CC1([SiH3])NC2=C1CC2: 188, 313